Calculated start, saddle point and product (electronic energies, gas phase; from a machine-learned potential, ±3 kJ/mol)

CC(C)(Br)/C(C#N)=N/CO → C=O.CC(C)(Br)C(=N)C#N (loss of formaldehyde)

Start (Å)
C -0.335 1.121 -1.698
C 0.449 -0.064 -1.179
C 1.948 0.180 -1.202
Br 0.071 -1.616 -2.341
C -0.010 -0.492 0.196
C 0.719 -1.598 0.806
N 1.289 -2.452 1.339
N -0.964 0.098 0.788
C -1.384 -0.346 2.106
O -1.890 0.731 2.838
H -0.155 1.980 -1.052
H -0.003 1.354 -2.706
H -1.401 0.917 -1.706
H 2.502 -0.689 -0.853
H 2.180 1.029 -0.556
H 2.267 0.413 -2.216
H -0.564 -0.758 2.692
H -2.138 -1.125 1.951
H -2.565 1.159 2.307

Saddle point (Å), 209 kJ/mol above the start
C -0.470 1.185 -1.482
C 0.394 -0.006 -1.120
C 1.864 0.363 -1.012
Br 0.206 -1.368 -2.534
C -0.080 -0.697 0.132
C 0.722 -1.765 0.669
N 1.384 -2.609 1.105
N -1.153 -0.348 0.747
C -1.442 -0.444 2.251
O -1.580 0.897 2.359
H -0.390 1.943 -0.700
H -0.114 1.610 -2.416
H -1.514 0.905 -1.599
H 2.480 -0.505 -0.790
H 1.990 1.101 -0.218
H 2.198 0.798 -1.952
H -0.586 -0.893 2.764
H -2.343 -1.052 2.385
H -1.550 0.724 0.921

Product (Å), 60 kJ/mol from the start
C -0.568 1.162 -1.459
C 0.310 -0.036 -1.167
C 1.629 0.370 -0.530
Br 0.704 -0.944 -2.875
C -0.402 -1.083 -0.331
C 0.411 -2.215 0.089
N 1.087 -3.082 0.452
N -1.604 -1.063 0.083
C -0.749 0.269 2.813
O -0.564 1.216 2.087
H -0.801 1.677 -0.525
H -0.029 1.849 -2.108
H -1.490 0.876 -1.963
H 2.269 -0.492 -0.360
H 1.419 0.861 0.422
H 2.148 1.068 -1.183
H -0.018 -0.549 2.892
H -1.656 0.183 3.425
H -2.077 -0.223 -0.245

Changing bonds at start, saddle and product (Å; atoms numbered as listed): N8–C9 1.45, 1.53, 3.16; O10–H19 0.96, 1.45, 3.13; N8–H19 2.45, 1.16, 1.02


CC(C)(N)COCN → C=N.CC(C)(N)CO

Start (Å)
C -2.247 -0.697 0.450
C -0.991 0.143 0.623
C -0.326 -0.169 1.957
N -1.383 1.553 0.634
C -0.032 -0.178 -0.523
O 1.109 0.646 -0.413
C 1.991 0.543 -1.519
N 2.750 -0.668 -1.620
H -2.943 -0.485 1.260
H -2.013 -1.761 0.460
H -2.743 -0.466 -0.495
H -1.018 0.050 2.768
H 0.569 0.438 2.089
H -0.038 -1.219 2.010
H -1.900 1.771 -0.210
H -0.548 2.126 0.613
H 0.247 -1.238 -0.485
H -0.533 0.011 -1.483
H 1.423 0.667 -2.446
H 2.677 1.378 -1.406
H 2.167 -1.471 -1.802
H 3.274 -0.840 -0.773

Saddle point (Å), 255 kJ/mol above the start
C -2.262 -0.657 0.573
C -0.943 0.089 0.703
C -0.184 -0.384 1.935
N -1.235 1.512 0.874
C -0.117 -0.166 -0.562
O 1.108 0.557 -0.517
C 2.115 0.506 -1.995
N 2.938 -0.443 -1.490
H -2.878 -0.468 1.450
H -2.098 -1.732 0.487
H -2.813 -0.325 -0.310
H -0.788 -0.211 2.823
H 0.752 0.163 2.044
H 0.047 -1.448 1.866
H -1.797 1.843 0.099
H -0.365 2.031 0.839
H 0.084 -1.239 -0.681
H -0.691 0.179 -1.426
H 1.415 0.309 -2.805
H 2.437 1.536 -1.911
H 2.670 -1.354 -1.847
H 2.096 -0.160 -0.464

Product (Å), 51 kJ/mol from the start
C -2.300 -0.687 1.112
C -0.960 0.029 1.164
C -0.145 -0.456 2.355
N -1.210 1.462 1.345
C -0.199 -0.251 -0.132
O 1.014 0.468 -0.116
C 2.456 0.591 -3.575
N 2.330 -0.222 -2.607
H -2.857 -0.496 2.027
H -2.164 -1.763 1.005
H -2.897 -0.334 0.269
H -0.693 -0.268 3.278
H 0.808 0.067 2.400
H 0.058 -1.525 2.274
H -1.815 1.793 0.600
H -0.330 1.952 1.228
H -0.016 -1.329 -0.221
H -0.825 0.057 -0.980
H 2.932 0.336 -4.520
H 2.071 1.598 -3.464
H 2.730 -1.130 -2.830
H 1.502 0.248 -0.924

Changing bonds at start, saddle and product (Å; atoms numbered as listed): O6–C7 1.42, 1.79, 3.75; N8–H22 1.01, 1.36, 1.93; O6–H22 2.65, 1.22, 0.97